Loss of hydrogen: 12 computed examples (gas phase, electronic energies; products apart; closed-shell steps only; machine-learned potential)

(reaction energy, barrier; kcal/mol)
CN/C(C)=C(\S)COC | C/N=C(\C)C(=S)COC.[H][H] | 31.6 ± 0.6 | 58.6 ± 0.6
CC(C)=C1NCSCN1 | C=C(C)C1=NCSCN1.[H][H] | 20.6 ± 0.6 | 59.0 ± 0.6
C=[N+](C)[BH2-]O | C=[N+](C)B[O-].[H][H] | 20.8 ± 0.4 | 63.9 ± 0.4
[BH3-][NH2+]CC(=O)OC | COC(=O)C1[BH2-][NH2+]1.[H][H] | 19.8 ± 0.5 | 70.6 ± 0.5
NC1=C(O)C(N)OC1 | N=C1COC(N)C1=O.[H][H] | 29.8 ± 0.6 | 76.8 ± 0.6
CC(C)/N=C/S | CC(C)N=C=S.[H][H] | 13.1 ± 0.4 | 77.5 ± 0.4
CPC(C)O | CPC(C)=O.[H][H] | 20.0 ± 0.3 | 89.8 ± 0.4
COC(=O)/C=C/O | COC(=O)C=C=O.[H][H] | 26.3 ± 0.3 | 90.2 ± 0.3
CC(C)=C(F)CO | CC(C)=C(F)C=O.[H][H] | 24.0 ± 0.5 | 95.3 ± 0.5
CCNC=N | CCN=C=N.[H][H] | 32.8 ± 0.3 | 96.2 ± 0.4
C[C@H](S)[C@@](N)(Br)CO | C[C@H](S)[C@@](N)(Br)C=O.[H][H] | 28.6 ± 0.6 | 98.3 ± 0.6
CCN[Si](C)(O)OC | C/C=N/[Si](C)(O)OC.[H][H] | 31.9 ± 0.6 | 104.2 ± 0.6